Calculated relative energies of isomers, kcal/mol (gas phase, electronic energies; best shapes found; ±0.5 kcal/mol)

| isomer | energy |
|---|---|
| C[C@]1([C@H](S)C=O)CNC1=S | 0 |
| C[C@]1([C@H](S)C=O)CN=C1S | 16 |
| C[C@]12CN(C1=S)[C@H](O)[C@H]2S | 22 |

| isomer | energy |
|---|---|
| CN1N=CC(=O)CP1C | 0 |
| CP(C)C1NN=CC1=O | 2 |
| CP(C)CC(=O)C=[N+]=[N-] | 9 |
| CP1(C)=NN=CC(=O)C1 | 9 |
| CP(C)Cc1cnno1 | 15 |

| isomer | energy |
|---|---|
| O=C[B-]1(C#[O+])NO1 | 0 |
| [O+]#C[B-]12NOC1O2 | 27 |
| O=C1OC2ONB12 | 36 |

| isomer | energy |
|---|---|
| C=C1C(=N)CN(C)N1C | 0 |
| C/N=C1/CNC12CN2C | 17 |
| CN1CC2=C(CN2)N1C | 42 |

| isomer | energy |
|---|---|
| O=C1OC=C2CCCC12 | 0 |
| O=CC1=C(C=O)CCC1 | 11 |
| O=C=C1CCCC=C1O | 14 |
| O=C=C1CCCC1C=O | 16 |
| O=C=C1CCC/C1=C/O | 21 |
| O=C[C@]12CCC[C@H]1C2=O | 30 |

| isomer | energy |
|---|---|
| CNC(C)(C)C=O | 0 |
| CNC(O)=C(C)C | 2 |
| C=NC(C)(C)CO | 4 |
| CN1C(O)C1(C)C | 15 |
| C[C-](C)/[N+](C)=C\O | 47 |